Isomers, calculated energies in kcal/mol (gas phase, electronic energies; best shapes found; machine-learned potential)

| isomer | energy |
|---|---|
| CCC1(C(C)C)COC1=S | 0.0 |
| CCC(C(=S)OC)=C(C)C | 1.2 ± 0.7 |
| CC[C@]1(CO)C(=S)C[C@@H]1C | 8.4 ± 0.7 |

| isomer | energy |
|---|---|
| O=C1C=CCCC1=S | 0.0 |
| OC1=C=CCCC1=S | 41.1 ± 0.6 |
| [O-]C1=C=CCCC1=[SH+] | 60.8 ± 2.1 |

| isomer | energy |
|---|---|
| C[C@@]12S[C@@H]1C(=S)C(=O)[C@]2(C)N | 0.0 |
| C=C1[C@H](S)C(=S)C(=O)[C@]1(C)N | 12.2 ± 0.8 |
| C=C(C=S)C(C)(N)C(O)=C=S | 45.4 ± 0.8 |

| isomer | energy |
|---|---|
| C=CC1=N[C@H](C#N)[C@H](C)O1 | 0.0 |
| C=CC(=O)NC(C#N)C=C | 4.7 ± 0.7 |
| C=CC(=O)/N=C(/C#N)CC | 6.1 ± 0.7 |
| CC=C=NC(C#N)C(C)=O | 23.1 ± 0.7 |

| isomer | energy |
|---|---|
| C/N=C/CC(F)=S | 0.0 |
| NC/C=C\C(F)=S | 0.0 |
| FC(=S)CC1CN1 | 10.9 ± 0.5 |
| F/C(S)=C\C1CN1 | 19.3 ± 0.5 |

| isomer | energy |
|---|---|
| CC=C=C(C)C(N)=S | 0.0 |
| CC=C=CC(=N)SC | 14.0 ± 0.6 |
| CC=C=C=C(N)SC | 27.6 ± 0.6 |

| isomer | energy |
|---|---|
| C=C1CC(Cl)C(Br)=C1OC | 0.0 |
| COC1=C(C)CC(Cl)=C1Br | 0.8 ± 0.7 |
| COC1=C(CCl)CC=C1Br | 1.1 ± 0.7 |
| C=[O+][C-]1C(=C)C[C@H](Cl)[C@@H]1Br | 41.8 ± 0.8 |

| isomer | energy |
|---|---|
| O=C1NCCCC1CF | 0.0 |
| C[C@H]1C[C@@H](CF)C(=N)O1 | 13.0 ± 0.6 |
| C=CCC(CF)C(N)=O | 13.3 ± 0.6 |
| N=C1OCCCC1CF | 17.9 ± 0.6 |
| N[C@]1(O)CC=C[C@@H]1CF | 21.2 ± 0.6 |
| CC1CC(CF)=C(N)O1 | 22.0 ± 0.6 |
| C=CCC(CF)C(=N)O | 27.7 ± 0.6 |
| C=CC/C(CF)=C(/N)O | 36.3 ± 0.6 |
| C=CCO/C(N)=C/CF | 45.2 ± 0.6 |

| isomer | energy |
|---|---|
| C=C1CCCC1OCF | 0.0 |
| FCOCC1=CCCC1 | 0.2 ± 0.6 |
| C=CC/C(C)=C/OCF | 16.0 ± 0.6 |
| C=CC(OCF)C(=C)C | 16.6 ± 0.6 |

| isomer | energy |
|---|---|
| CCCCCC(=O)SN | 0.0 |
| C[C@H]1CCC[C@]1(O)SN | 1.8 ± 0.6 |
| C[C@]1(O)CCC[C@H]1SN | 3.4 ± 0.6 |